[1,3] hydrogen shift: 10 computed examples (electronic energies, gas phase; closed-shell steps only; machine-learned potential, ±0.5 kcal/mol)

(barrier, reaction energy; kcal/mol)
CC(=O)C(N)(F)S | CC(=O)C([NH3+])(F)[S-] | 29 | 14
C/N=C(/N)S | CNC(=N)S | 45 | -1
C/C=C(/C)C(=S)CCCl | C/C=C(C)\C(S)=C\CCl | 59 | 2
CC1=NCCC=CS1 | C=C1NCCC=CS1 | 63 | 10
C=NCC(=O)CO | C=N/C=C(/O)CO | 65 | 7
C=NCC(=O)CO | C=NC/C(O)=C\O | 72 | 11
C/C(F)=N/N | C=C(F)NN | 73 | 15
CC(O)/C=N/CO | C/C(O)=C\NCO | 74 | 4
CC1=C(N)CC1=O | CC1=C(N)C=C1O | 87 | 54
COCC(C)C(=N)O | COC/C(C)=C(\N)O | 91 | 12